Calculated start, saddle point and product (gas phase, electronic energies; ±0.8 kcal/mol)

NC1=C(N)N=C=CSC1 → C=C(N)C1(N)N=C1C=S ([3,3] sigmatropic shift)

16
reactant, positions in Å
N 1.8 0.8 0.0
C 0.6 -0.0 0.1
C -0.3 0.3 1.1
N -0.2 1.4 1.9
N -1.5 -0.5 1.1
C -2.0 -0.5 -0.0
C -2.0 -0.4 -1.3
S -0.7 -1.1 -2.2
C 0.5 -1.2 -0.7
H 1.7 1.6 -0.6
H 2.6 0.3 -0.2
H -0.7 1.2 2.8
H 0.8 1.7 2.1
H -2.7 0.2 -1.9
H 1.4 -1.5 -1.2
H 0.1 -2.1 -0.1

16
transition state, 26 kcal/mol above the reactant
N 1.7 0.9 0.1
C 0.8 -0.2 0.2
C -0.4 0.1 1.0
N -0.5 1.4 1.6
N -1.5 -0.8 1.2
C -1.7 -0.4 -0.0
C -1.9 -0.2 -1.3
S -1.2 -1.4 -2.4
C 1.0 -1.5 -0.3
H 1.3 1.6 -0.5
H 2.6 0.5 -0.4
H -1.1 1.4 2.4
H 0.4 1.8 1.7
H -2.3 0.7 -1.7
H 1.9 -1.7 -0.8
H 0.3 -2.3 -0.0

16
product, 14 kcal/mol relative to the reactant
N 1.9 1.0 0.5
C 1.1 -0.1 0.2
C -0.4 0.2 0.6
N -0.6 1.4 1.3
N -1.2 -1.1 0.8
C -1.4 -0.4 -0.3
C -2.2 -0.4 -1.5
S -2.7 -1.8 -2.1
C 1.5 -1.3 -0.2
H 1.5 1.9 0.4
H 2.8 0.9 0.1
H -1.6 1.5 1.5
H -0.1 1.4 2.2
H -2.4 0.5 -1.9
H 2.5 -1.5 -0.5
H 0.8 -2.1 -0.3

Bond lengths, start to saddle to product (Å; atoms in order): S8-C9 1.85, 3.05, 4.66; C3-C6 2.16, 1.75, 1.44